Calculated reactions (electronic energies, gas phase; relative to the pair in contact; from a machine-learned potential)

Reactions of C=[N+]([O-])[O-].SC1CO1

| product | barrier (kJ/mol) | kind |
|---|---|---|
| C=[N+]([O-])O.[S-]C1CO1 | 12 ± 2 | hydrogen transfer between molecules |
| O=CCC[N+](=O)[O-].[SH-] | 78 ± 2 |  |
| C=[N+]([O-])OCC=O.[SH-] | 80 ± 2 |  |
| C=CS.C=O.O=N[O-] | 186 ± 2 | loss of formaldehyde |
| C=C([O-])S.C=[N+]([O-])O | 232 ± 9 |  |